Isomers, calculated energies in eV (gas phase, electronic energies; best shapes found; ±0.017 eV)

| isomer | energy |
|---|---|
| C=C(CCC=O)C(=O)O | 0.00 |
| C=COCC(=C)C(=O)O | 0.81 |
| C=C1COCCOC1=O | 0.84 |

| isomer | energy |
|---|---|
| CO[C@]12CCO[C@H](CC1)O2 | 0.00 |
| CO[C@]12CC[C@H](COC1)O2 | 0.14 |
| C=COC1(OC)CCOC1 | 1.00 |
| C=COC(C=C)(CO)OC | 1.52 |